Computed reactions, easiest found (gas phase, electronic energies; products apart, ions in contact; ±0.6 kcal/mol)

reaction, barrier, reaction energy (kcal/mol)
CC[C@H](C)[C@@](N)(Cl)OC>>CCC(C)C(=N)OC.Cl  11.5  6.3
CC[C@H](C)[C@@](N)(Cl)OC>>CCC(C)C(=[NH2+])OC.[Cl-]  15.6  5.2
CC[C@H](C)[C@@](N)(Cl)OC>>CCC(C)C(=N)Cl.CO  57.7  13.8
CC[C@H](C)[C@@](N)(Cl)OC>>CC/C(C)=C(\Cl)OC.N  80.8  21.7
CC[C@H](C)[C@@](N)(Cl)OC>>CCCC.COC(=N)Cl  105.2  14.7